Calculated relative energies of isomers, kJ/mol (gas phase, electronic energies; best shapes found; machine-learned potential, ±2 kJ/mol)

CC[C@@]1(N)C=C[C@@H](CO)C1 < CC/C(N)=C1/CC(C)CO1 < CCC(N)=C=CC(C)CO < C/C=C([NH3+])/[C-]=C/C(C)CO
0, 2, 98, 335

---

CC1=C(O)C[C@@H](O)[C@H](C)C1 < C/C(O)=C(/C)CC(C)C=O < CCC/C(C)=C(/O)CC=O < CC(=C=O)C[C@@H](C)[C@@H](C)O
0, 53, 59, 76